Lowest calculated barriers found (electronic energies, gas phase; products apart; closed-shell steps only)

Reactions of CCO/C(SC)=C(/O)CC

| product | barrier (kJ/mol) | reaction energy (kJ/mol) | kind |
|---|---|---|---|
| CCC(O)(CC)C(=O)SC | 234 ± 9 | -110 ± 3 | [1,3] shift of a group |
| C.CCOC(=S)C(=O)CC | 248 ± 3 | -3 ± 3 | loss of methane |
| CC.CCOC(=C=O)SC | 397 ± 3 | +120 ± 3 | loss of ethane |

* * *

Reactions of CCC/N=C/[SiH2]CCC

| product | barrier (kJ/mol) | reaction energy (kJ/mol) | kind |
|---|---|---|---|
| CCCN/C=[SiH]\CCC | 245 ± 3 | +98 ± 3 | [1,3] hydrogen shift |
| CCC[SiH2]C1CCCN1 | 393 ± 3 | -33 ± 3 |  |
| CCC.CCCN=C=[SiH2] | 402 ± 9 | +176 ± 3 |  |

* * *

Reactions of CC[C@@](C)(CCl)[C@@](N)(S)Cl

| product | barrier (kJ/mol) | reaction energy (kJ/mol) | kind |
|---|---|---|---|
| CCC(C)(CCl)C(=N)S.Cl | 72 ± 3 | +23 ± 3 | loss of hydrogen chloride |
| CCC(C)(CCl)C(N)=S.Cl | 77 ± 3 | -22 ± 3 | loss of hydrogen chloride |
| CCC(C)(CCl)C(=N)Cl.S | 195 ± 3 | +36 ± 3 | loss of hydrogen sulfide |
| CC[C@](C)(Cl)[C@](N)(S)CCl | 253 ± 3 | -12 ± 3 |  |
| CCC(C)(Cl)C(N)=S.CCl | 364 ± 3 | -2 ± 3 | loss of chloromethane |